Calculated reactions, lowest barriers found (gas phase, electronic energies; reactants and products apart; closed-shell steps only)

reaction, reaction energy, barrier (kcal/mol)
CC(C)O[C@H](C)[C@@H](C)N -> C=CC(C)N.CC(C)O | 19.0 ± 0.6 | 67.8 ± 0.6
CC(C)O[C@H](C)[C@@H](C)N -> C=CC(C)OC(C)C.N | 17.6 ± 0.6 | 71.3 ± 0.6
CC(C)O[C@H](C)[C@@H](C)N -> C[C-](OC(C)C)C(C)[NH3+] | 69.5 ± 0.6 | 72.7 ± 0.6
CC(C)O[C@H](C)[C@@H](C)N -> CC(=O)C(C)N.CCC | 2.9 ± 0.6 | 90.1 ± 2.1
CC(C)O[C@H](C)[C@@H](C)N -> CC=N.CCOC(C)C | 20.9 ± 0.6 | 104.4 ± 0.6
CC(C)O[C@H](C)[C@@H](C)N -> C.C/C(N)=C/OC(C)C | 14.8 ± 0.6 | 116.4 ± 0.7
C=NC(=O)N=N.FCOCS -> C=N/C([O-])=N/[NH2+]SCOCF | -4.2 ± 0.8 | 19.7 ± 0.8
C=NC(=O)N=N.FCOCS -> C=N/C(O)=N/NSCOCF | -14.3 ± 0.8 | 20.5 ± 0.8
C=NC(=O)N=N.FCOCS -> N=N/C(O)=N/CC(F)OCS | -17.8 ± 0.8 | 50.8 ± 0.8
NC/C(CBr)=N\C=O -> O/C=N\C1(CBr)CN1 | 10.4 ± 0.6 | 25.4 ± 0.6
NC/C(CBr)=N\C=O -> N/C=C(CBr)/N=C\O | 1.4 ± 0.6 | 30.0 ± 0.6
NC/C(CBr)=N\C=O -> OC1N=C(CBr)CN1 | -5.4 ± 0.6 | 34.0 ± 0.6
NC/C(CBr)=N\C=O -> N/C=C(CBr)\N=C/O | -1.2 ± 0.6 | 34.1 ± 0.6
C=C[C@H]1N[C@@]1(C)S -> C/C=C\NC(C)=S | -29.0 ± 0.5 | 26.1 ± 0.5
C=C[C@H]1N[C@@]1(C)S -> C=CC(N)C(C)=S | -13.1 ± 0.5 | 31.8 ± 0.5
C=C[C@H]1N[C@@]1(C)S -> C=C[CH-]/[NH+]=C(/C)S | 13.1 ± 0.5 | 37.4 ± 2.1
C=C[C@H]1N[C@@]1(C)S -> C[C@@]12N[C@@H]1CCS2 | -15.6 ± 0.5 | 55.6 ± 2.1
O/C=C1/CO1 -> C=C(O)C=O | -42.0 ± 0.2 | 25.4 ± 2.0
O/C=C1/CO1 -> [O-]/C=C1/C[OH+]1 | 36.6 ± 0.2 | 37.8 ± 0.2
O/C=C1/CO1 -> O=C/C=C/O | -39.6 ± 0.2 | 60.0 ± 2.0
O/C=C1/CO1 -> O=CC1CO1 | -18.6 ± 0.2 | 70.3 ± 0.2
C=COC(=O)C[SiH3] -> O=C1C[SiH2]CCO1 | -21.6 ± 0.5 | 59.1 ± 0.5
C=COC(=O)C[SiH3] -> CC=O.O=C=C[SiH3] | 18.1 ± 0.5 | 59.6 ± 0.5
C=COC(=O)C[SiH3] -> C#C.O=C(O)C[SiH3] | 28.2 ± 0.5 | 60.7 ± 0.5
C=COC(=O)C[SiH3] -> C=CO.O=C=C[SiH3] | 27.4 ± 0.5 | 67.2 ± 0.5
C=COC(=O)C[SiH3] -> C=CO/C(O)=C/[SiH3] | 23.9 ± 0.5 | 69.1 ± 0.5
C=COC(=O)C[SiH3] -> C=C=O.O[C]C[SiH3] | 74.3 ± 0.5 | 108.4 ± 0.5
CC(C)=C1CCC(NS)N1 -> CC(C)C(=N)CC/C=N/S | 5.7 ± 0.7 | 52.9 ± 0.7
CC(C)=C1CCC(NS)N1 -> CC(C)=C(N)CC/C=N/S | 10.5 ± 0.7 | 53.4 ± 0.7
CC(C)=C1CCC(NS)N1 -> CCC(/N=C\NS)=C(C)C | 8.0 ± 0.7 | 93.1 ± 0.7
C#C[C@](N)(C[SiH2]C)[C@H](C)N -> C=C=C(N)C(C)N.C=[SiH]C | 39.4 ± 0.7 | 65.1 ± 0.7
C#C[C@](N)(C[SiH2]C)[C@H](C)N -> C=C1[C@@H]([SiH2]C)[C@]1(N)[C@H](C)N | -1.1 ± 0.7 | 83.2 ± 2.1
C#C[C@](N)(C[SiH2]C)[C@H](C)N -> C=C1N[C@@]1(C[SiH2]C)[C@H](C)N | 3.0 ± 0.7 | 87.5 ± 0.7
C#C[C@](N)(C[SiH2]C)[C@H](C)N -> C#CC(N)C[SiH2]C.CC=N | 20.6 ± 0.7 | 94.3 ± 0.7
C#C[C@](N)(C[SiH2]C)[C@H](C)N -> C#CC(=N)C(C)N.C[SiH2]C | 13.6 ± 0.7 | 99.9 ± 0.7
O[C@]1(NF)N[C@@H]1S -> NC(O)(C=S)NF | -14.9 ± 0.5 | 31.4 ± 0.5
O[C@]1(NF)N[C@@H]1S -> F.O=C1NC(S)N1 | -65.8 ± 0.5 | 34.1 ± 0.5
O[C@]1(NF)N[C@@H]1S -> NC(S)C(=O)NF | -26.3 ± 0.5 | 36.1 ± 0.5
O[C@]1(NF)N[C@@H]1S -> O[C@]1(F)NN[C@@H]1S | -37.4 ± 0.5 | 40.9 ± 2.1
O[C@]1(NF)N[C@@H]1S -> NC(S)/C(O)=N/F | -28.4 ± 0.5 | 41.6 ± 0.5
CS/C=N/N -> CSC#N.N | -15.9 ± 0.4 | 53.7 ± 0.3
CS/C=N/N -> CN(N)C=S | -4.7 ± 0.4 | 61.4 ± 0.4
CS/C=N/N -> CSCN=N | 6.9 ± 0.3 | 69.4 ± 0.3
C[C@H]1CC[C@@H]1SC=O -> CC1=CCC1.OC=S | 29.6 ± 0.6 | 56.4 ± 0.6
C[C@H]1CC[C@@H]1SC=O -> CC1C=CC1.OC=S | 32.5 ± 0.6 | 57.8 ± 0.6
C[C@H]1CC[C@@H]1SC=O -> C[C@H]1CC[C@@H]1S.[C-]#[O+] | 6.2 ± 0.6 | 62.1 ± 0.6
C[C@H]1CC[C@@H]1SC=O -> CC(C=S)CCC=O | 2.4 ± 0.6 | 72.3 ± 0.6
C[C@H]1CC[C@@H]1SC=O -> CC(C=O)CCC=S | 3.2 ± 0.6 | 72.6 ± 0.6
C[C@H]1CC[C@@H]1SC=O -> C=CC.C=CSC=O | 23.9 ± 0.6 | 74.4 ± 2.1
C[C@H]1CC[C@@H]1SC=O -> C=CCCCSC=O | -0.8 ± 0.6 | 96.7 ± 0.6
CN[Si@H](S)/C(F)=C/[C@H](O)Br -> Br.CN[SiH](S)/C(F)=C/C=O | 9.6 ± 0.7 | 24.7 ± 0.7
CN[Si@H](S)/C(F)=C/[C@H](O)Br -> Br.CN/[Si](S)=C(F)\C=C\O | 44.2 ± 0.7 | 48.1 ± 0.8
CN[Si@H](S)/C(F)=C/[C@H](O)Br -> CN[SiH](S)C(F)=C=CBr.O | 30.3 ± 0.7 | 79.1 ± 0.7